Calculated start, saddle point and product (gas phase, electronic energies; from a machine-learned potential, ±2 kcal/mol)

CP(O)N(Cl)ON → CP(O)#[N+]Cl.N[O-] (dissociation)

13
reactant, positions in Å
C -1.98 0.76 -0.38
P -0.53 -0.04 -1.11
O 0.30 1.33 -1.42
N 0.27 -0.40 0.47
Cl -0.68 -1.74 1.19
O 1.52 -0.94 0.07
N 2.43 -0.87 1.15
H -2.47 1.32 -1.18
H -1.69 1.45 0.41
H -2.68 0.02 0.00
H 1.03 1.16 -2.02
H 2.07 -1.51 1.85
H 2.33 0.07 1.53

13
transition state, 19.0 kcal/mol above the reactant
C -2.15 0.76 -0.17
P -0.73 -0.19 -0.81
O 0.30 1.07 -0.95
N -0.16 -0.83 0.71
Cl -1.12 -2.17 1.10
O 2.01 -1.08 -0.28
N 2.67 -0.35 0.54
H -2.57 1.34 -0.99
H -1.83 1.42 0.63
H -2.91 0.07 0.19
H 1.07 0.76 -1.44
H 3.00 -0.81 1.38
H 2.35 0.60 0.64

13
product, 7.9 kcal/mol relative to the reactant
C -2.23 0.99 -0.23
P -0.81 -0.10 -0.49
O 0.28 0.88 -1.07
N -0.20 -0.66 0.91
Cl -1.34 -1.57 1.81
O 2.68 -0.16 -0.74
N 2.64 -0.77 0.38
H -2.58 1.36 -1.19
H -1.92 1.82 0.40
H -3.02 0.42 0.26
H 1.20 0.51 -1.05
H 3.49 -1.22 0.70
H 1.74 -0.90 0.84

Bond lengths, start to saddle to product (Å; atoms in order): N4-O6 1.41, 2.41, 3.35